Computed barriers and reaction energies (gas phase, electronic energies; reactants and products apart; closed-shell steps only)

CCC(CCl)/C(C=[CH2:1])=C/[OH:2] → CCC(CCl)/C(C=[O:2])=C/[CH3:1] ([1,5] hydrogen shift): broken O2–H3; formed C1–H3; barrier 24 ± 1 kcal/mol, ΔE -7 ± 1 kcal/mol

C[CH2:3]C(CCl)/C(=C/O)[CH:2]=[CH2:1] → C[C@@H:3]1[C@@H](CCl)/C(=C/O)[CH2:2][CH2:1]1 (rearrangement): broken C3–H4; formed C1–C3, C2–H4; barrier 101 ± 1 kcal/mol, ΔE -16 ± 1 kcal/mol

---

C=C1C[C@@H:1]2[CH2:2]C[C@H]1C(=O)[NH:3]2 → C=C1C[CH:1]=[N:3]C(=O)C1C[CH3:2] (rearrangement): broken C1–C2, N3–H4; formed C2–H4; barrier 106 ± 1 kcal/mol, ΔE +22 ± 1 kcal/mol

C=C1C[C@@H]2CC[C@H:1]1[C:2](=O)[NH:3]2 → C=C1CC([N:3]=[C:2]=O)CC[CH2:1]1 (rearrangement): broken C1–C2, N3–H4; formed C1–H4; barrier 106 ± 1 kcal/mol, ΔE +7 ± 1 kcal/mol

C=C1[C@H]2CC[C@@H:2]([CH2:1]1)[NH:3]C2=O → C=C(C1CC[CH:2]=[N:3]C1=O)[CH3:1] (rearrangement): broken C1–C2, N3–H4; formed C1–H4; barrier 107 ± 1 kcal/mol, ΔE +23 ± 1 kcal/mol

---

C=[C:2](C(O)(CC[CH3:3])SN)[BH2:1] → C=[CH:2]C(O)(CC[CH2:3][BH2:1])SN (rearrangement): broken B1–C2, C3–H4; formed B1–C3, C2–H4; barrier 42 ± 1 kcal/mol, ΔE +6 ± 1 kcal/mol

C=C([BH2:1])[C:2](CCC)([OH:3])[S:4]N → C=C([BH2-:1][SH+:4]N)[C:2](CCC)=[O:3] (rearrangement): broken C2–S4, O3–H5; formed B1–S4, S4–H5; barrier 46 ± 1 kcal/mol, ΔE -9 ± 1 kcal/mol

BC(=C)[C:1](CCC)([OH:2])[S:3]N → BC(=C)[C:1](CCC)=[O:2].N[SH:3] (fragmentation): broken C1–S3, O2–H4; formed S3–H4; barrier 49 ± 1 kcal/mol, ΔE +13 ± 1 kcal/mol

BC(=C)[C:1](SN)([OH:2])[CH2:3]CC → BC(=C)[C:1](SN)=[O:2].CC[CH3:3] (fragmentation): broken C1–C3, O2–H4; formed C3–H4; barrier 86 ± 1 kcal/mol, ΔE +9 ± 1 kcal/mol

---

NC(CC[NH2:1])[S:2][OH:3] → NC1CC[NH:1][S:2]1.[OH2:3] (loss of water): broken N1–H4, S2–O3; formed N1–S2, O3–H4; barrier 44 ± 1 kcal/mol, ΔE -3 ± 1 kcal/mol

NCC[CH:1]([NH2:2])[S:3]O → NCC[CH:1]=[NH:2].O[SH:3] (fragmentation): broken C1–S3, N2–H4; formed S3–H4; barrier 45 ± 1 kcal/mol, ΔE +22 ± 1 kcal/mol

NCC[CH:1](N)[S:2][OH:3] → NCC[C:1](N)=[S:2].[OH2:3] (loss of water): broken C1–H4, S2–O3; formed O3–H4; barrier 60 ± 1 kcal/mol, ΔE -19 ± 1 kcal/mol

NC(SO)[CH2:3][CH2:2][NH2:1] → NC(SO)[CH:3]=[CH2:2].[NH3:1] (loss of ammonia): broken N1–C2, C3–H4; formed N1–H4; barrier 71 ± 1 kcal/mol, ΔE +16 ± 1 kcal/mol

NC[CH2:1][CH:2](SO)[NH2:3] → NC/[CH:1]=[CH:2]/SO.[NH3:3] (loss of ammonia): broken C1–H4, C2–N3; formed N3–H4; barrier 74 ± 1 kcal/mol, ΔE +17 ± 1 kcal/mol

NC(SO)[CH2:3][CH2:2][NH2:1] → NC(SO)[CH3:3].[NH:1]=[CH2:2] (fragmentation): broken N1–H4, C2–C3; formed C3–H4; barrier 108 ± 1 kcal/mol, ΔE +21 ± 1 kcal/mol

---

CBC(/C=[CH:1]/[CH2:2][OH:3])P(C)CC → CBC(C=[C:1]=[CH2:2])P(C)CC.[OH2:3] (loss of water): broken C1–H4, C2–O3; formed O3–H4; barrier 80 ± 1 kcal/mol, ΔE +21 ± 1 kcal/mol

---

C=C(N)/C(C#[C:1]F)=C/[CH3:2] → C=C(N)C(=C=[CH:1]F)C=[CH2:2] ([1,5] hydrogen shift): broken C2–H3; formed C1–H3; barrier 41 ± 1 kcal/mol, ΔE -9 ± 1 kcal/mol

C/C=C(\C#CF)C(=[CH2:1])[NH2:2] → C/C=C(\C#CF)C([CH3:1])=[NH:2] ([1,3] hydrogen shift): broken N2–H3; formed C1–H3; barrier 64 ± 1 kcal/mol, ΔE -5 ± 1 kcal/mol

---

CC(C)([SH:1])[N:2]1CCC1F → CC(C)([S-:1])[NH+:2]1CCC1F ([1,3] hydrogen shift): broken S1–H3; formed N2–H3; barrier 37 ± 1 kcal/mol, ΔE +26 ± 1 kcal/mol

CC(C)(S)[N:1]1[CH2:2][CH2:3][CH:4]1F → CC(C)(S)/[N:1]=[CH:4]/F.[CH2:2]=[CH2:3] (retro-[2+2] cycloaddition): broken N1–C2, C3–C4; barrier 72 ± 2 kcal/mol, ΔE +18 ± 1 kcal/mol

C[C:2](S)([CH3:1])[N:3]1CCC1F → C[C:2](S)=[CH2:1].FC1CC[NH:3]1 (fragmentation): broken C1–H4, C2–N3; formed N3–H4; barrier 78 ± 1 kcal/mol, ΔE +26 ± 1 kcal/mol

C[C:1](C)([SH:2])[N:3]1C(F)C[CH2:4]1 → C[C:1](C)=[N:3]C(F)C[CH2:4][SH:2] (rearrangement): broken C1–S2, N3–C4; formed S2–C4; barrier 79 ± 2 kcal/mol, ΔE -8 ± 1 kcal/mol

C[C:1](N1CCC1F)([CH3:2])[SH:3] → C[C:1](N1CCC1F)=[S:3].[CH4:2] (loss of methane): broken C1–C2, S3–H4; formed C2–H4; barrier 87 ± 2 kcal/mol, ΔE +4 ± 1 kcal/mol

---

BrCC1C[C:4]1=[O:3].[SiH3]CC(=[O:1])[OH:2] → [SiH3]CC([O:1][C@@:4]1([OH:3])C[C@H]1CBr)=[O:2] (addition): broken O2–H5; formed O1–C4, H5–O3; barrier 5 ± 1 kcal/mol, ΔE -23 ± 1 kcal/mol

O=[C:3]1C(CBr)[CH2:4]1.[SiH3]CC(=[O:1])[OH:2] → O=[C:3](C(CBr)[CH3:4])[O:1]C(C[SiH3])=[O:2] (two become one): broken O2–H5, C3–C4; formed O1–C3, H5–C4; barrier 24 ± 1 kcal/mol, ΔE -45 ± 1 kcal/mol

---

CCO/C=C(/C)[CH:1]([NH2:2])[F:3] → CCO/C=C(/C)[CH:1]=[NH:2].[FH:3] (loss of hydrogen fluoride): broken C1–F3, N2–H4; formed F3–H4; barrier 36 ± 1 kcal/mol, ΔE +10 ± 1 kcal/mol

C/[C:4](=C/[O:3][CH2:2][CH3:1])C(N)F → C[C@H:4](C=[O:3])[C@H](N)F.[CH2:1]=[CH2:2] (loss of ethylene): broken C1–H5, C2–O3; formed C4–H5; barrier 48 ± 1 kcal/mol, ΔE +10 ± 1 kcal/mol

C/[C:4](=C/[O:3][CH2:2][CH3:1])C(N)F → C[C@@H:4](C=[O:3])[C@H](N)F.[CH2:1]=[CH2:2] (loss of ethylene): broken C1–H5, C2–O3; formed C4–H5; barrier 50 ± 1 kcal/mol, ΔE +9 ± 1 kcal/mol

C/C(=C/[O:2][CH2:1]C)C(F)[NH2:3] → C/C(=C/[OH:2])C(F)[NH:3][CH2:1]C (rearrangement): broken C1–O2, N3–H4; formed C1–N3, O2–H4; barrier 70 ± 1 kcal/mol, ΔE -7 ± 1 kcal/mol

---

C[CH2:1]/N=C1\[CH2:2][CH:3]1C → C/[CH:1]=N/C([CH3:2])=[CH:3]\C (rearrangement): broken C1–H4, C2–C3; formed C2–H4; barrier 47 ± 2 kcal/mol, ΔE -26 ± 1 kcal/mol

---

CC1=C[CH2:1][SiH2:2][NH:3]1 → CC(/C=[CH:1]\[SiH3:2])=[NH:3] (rearrangement): broken C1–H4, Si2–N3; formed Si2–H4; barrier 63 ± 1 kcal/mol, ΔE +33 ± 1 kcal/mol

C1=C([CH3:1])[NH:2][SiH2]C1 → [CH-]1C[SiH2][NH2+:2]C1=[CH2:1] ([1,3] hydrogen shift): broken C1–H3; formed N2–H3; barrier 79 ± 1 kcal/mol, ΔE +62 ± 1 kcal/mol

CC1=[CH:1]C[SiH2][NH:2]1 → CC1=[N:2][SiH2]C[CH2:1]1 (rearrangement): broken N2–H3; formed C1–H3; barrier 81 ± 1 kcal/mol, ΔE 0 ± 1 kcal/mol

---

N#C[C@@H]1[C@@H](N)C2=C[CH2:1][C@H:2]21 → N#C[C@@H]1[C@@H](N)C(C=[CH2:1])=[CH:2]1 (ring opening): broken C1–C2; barrier 25 ± 1 kcal/mol, ΔE -32 ± 1 kcal/mol